Isomers by computed energy, kcal/mol (electronic energies, gas phase; best shapes found; ±0.5 kcal/mol)

C=C=C(Br)CC=C  0
C/C=C/CC#CBr  5
C=CCCC#CBr  7
BrC#CCC1CC1  12
C1[C-]2[Br+][C@H]2[C@@H]2C[C@H]12  41